Calculated reactions, lowest barriers found (gas phase, no zero-point energy; products apart)

Reactions of CC1=C(N)C[C@H](O)C[C@@H]1C
* C=C(N)[C@H](C)[C@@H](C)CC=O, barrier 2.19 ± 0.03 eV   ΔE = 0.56 ± 0.03 eV
* C[C@H]1C[C@@H](O)CC(=N)[C@H]1C, barrier 3.32 ± 0.03 eV   ΔE = -0.05 ± 0.03 eV
* C/C(=C(\N)CC=O)C(C)C, barrier 3.92 ± 0.03 eV   ΔE = 0.58 ± 0.03 eV
* C/C(N)=C(/C)C(C)CC=O, barrier 3.99 ± 0.03 eV   ΔE = 0.67 ± 0.03 eV
* C[C@H]1C[C@@H](O)[C@H]2C(=N)[C@@]12C.[H][H], barrier 4.33 ± 0.09 eV   ΔE = 2.39 ± 0.03 eV
* CC(=C=N)[C@@H](C)C[C@H](C)O, barrier 4.87 ± 0.03 eV   ΔE = 1.20 ± 0.03 eV
* C=CCC(O)C/C(N)=C/C, barrier 4.98 ± 0.03 eV   ΔE = 0.99 ± 0.03 eV